Computed barriers and reaction energies (gas phase, electronic energies; products apart)

reactant: C=C(C(C)N(C)[CH:2]=[CH2:1])[OH:3]
product: C=C1[C@@H](C)N(C)[C@H:2]([CH3:1])[O:3]1
bonds: broken O3-H4; formed C1-H4, C2-O3
barrier: 33.0 ± 0.6 kcal/mol
reaction energy: -9.8 ± 0.6 kcal/mol

reactant: C[N:2](C=[CH2:1])[CH:3](C)C(O)=[CH2:4]
product: C/[N:2]=C\[CH2:1][CH2:4]/C(O)=[CH:3]\C
bonds: broken N2-C3; formed C1-C4
barrier: 44.9 ± 0.7 kcal/mol
reaction energy: -1.8 ± 0.6 kcal/mol

reactant: C[N:2](C=[CH2:1])[CH:3](C)C(O)=[CH2:4]
product: C/[N:2]=C\[CH2:1][CH2:4]/C(O)=[CH:3]/C
bonds: broken N2-C3; formed C1-C4
barrier: 47.7 ± 0.8 kcal/mol
reaction energy: -2.0 ± 0.6 kcal/mol

reactant: C=CN(C)[CH:1](C)[C:2](=C)[OH:3]
product: C=CN(C)[C:1](C)=[C:2]=C.[OH2:3]
bonds: broken C1-H4, C2-O3; formed O3-H4
barrier: 86.8 ± 0.6 kcal/mol
reaction energy: 28.3 ± 0.6 kcal/mol

reactant: C=CN(C)[CH:1](C)[C:2](=C)[OH:3]
product: C=CN(C)[CH2:1]C.C=[C:2]=[O:3]
bonds: broken C1-C2, O3-H4; formed C1-H4
barrier: 100.7 ± 0.6 kcal/mol
reaction energy: 18.8 ± 0.6 kcal/mol

* * *

reactant: CC(=[OH+])[CH:2]1C=[CH:1]CCC1
product: CC(=[OH+])[C:2]1=C[CH2:1]CCC1
bonds: broken C2-H3; formed C1-H3
barrier: 42.2 ± 0.4 kcal/mol
reaction energy: -7.3 ± 0.4 kcal/mol

reactant: CC(C1C=[CH:2][CH2:1]CC1)=[OH+:3]
product: CC1=[O+:3][CH:2]=CC1CC[CH3:1]
bonds: broken C1-C2, O3-H4; formed C1-H4, C2-O3
barrier: 72.4 ± 0.4 kcal/mol
reaction energy: 11.1 ± 0.4 kcal/mol

* * *

reactant: C(=[S:1])=[N:2][O:3]C1C=C1
product: C([S:1][O:3]C1C=C1)#[N:2]
bonds: broken N2-O3; formed S1-O3
barrier: 24.3 ± 2.1 kcal/mol
reaction energy: -27.9 ± 0.5 kcal/mol

reactant: S=[C:1]=N[O:2][CH:3]1C=[CH:4]1
product: S=[C:1](N=[O:2])[CH:4]1C=[CH:3]1
bonds: broken O2-C3; formed C1-C4
barrier: 33.2 ± 2.1 kcal/mol
reaction energy: 9.9 ± 0.5 kcal/mol